Calculated relative energies of isomers, kcal/mol (gas phase, no zero-point energy; best shapes found; ±0.7 kcal/mol)

| isomer | energy |
|---|---|
| B/C=N/N=C/C(=C=C)CBr | 0.0 |
| B/C=N\N=C/C(=C=C)CBr | 6.0 |
| B[C@@H]1N=N[C@H]1C(=C=C)CBr | 14.9 |

---

| isomer | energy |
|---|---|
| C/N=C(\CN=C=O)C(C)=N | 0.0 |
| CC(=N)/C(CC#N)=[N+](\C)[O-] | 40.7 |
| C=C(C(C)=N)N(C)OC#N | 63.5 |